Computed activation energies (gas phase, electronic energies; closed-shell steps only)

**CO[SiH2]OCBr**
* C=O.CO[SiH2]Br, barrier 1.64 ± 0.02 eV  (loss of formaldehyde)
* CO[SiH3].O=CBr, barrier 3.06 ± 0.02 eV
* C=O.[SiH3]OCBr, barrier 3.48 ± 0.02 eV  (loss of formaldehyde)
* CO[Si@H]1O[C@H]1Br.[H][H], barrier 3.58 ± 0.02 eV  (loss of hydrogen)
* C.O=[SiH]OCBr, barrier 3.62 ± 0.02 eV  (loss of methane)
* BrCO[SiH]1CO1.[H][H], barrier 3.75 ± 0.02 eV  (loss of hydrogen)

* * *

**Nc1ccc([SiH2]OCC2CO2)cc1**
* CC(=O)CO[SiH2]c1ccc(N)cc1, barrier 2.65 ± 0.10 eV
* Nc1ccc([SiH2]O/C=C\CO)cc1, barrier 2.85 ± 0.04 eV
* N=C1C=CC([SiH2]OCC2CO2)=CC1, barrier 3.59 ± 0.04 eV  ([1,3] hydrogen shift)
* NC1=CCC2=C[C@H]1[C@@]1(CO[SiH2]2)CO1, barrier 3.84 ± 0.04 eV

* * *

**CC(C)[SiH2]OCCc1ccccc1**
* CC(C)[SiH]=O.CCc1ccccc1, barrier 3.90 ± 0.04 eV